Isomers, calculated energies in eV (gas phase, no zero-point energy; best shapes found; from a machine-learned potential, ±0.014 eV)

COC(=O)/C(O)=C\O < CO/C(O)=C(\O)C=O < COC(O)C(=O)C=O < CO[C@H]1O[C@@H](O)C1=O
0.00, 0.53, 0.87, 1.44